Loss of acetaldehyde, calculated reaction energy and barrier (electronic energies, gas phase; products apart; closed-shell steps only; ±0.5 kcal/mol)

(reaction energy, barrier; kcal/mol)
C[C@@H](O)N1C[C@@H]1C>>CC1CN1.CC=O  16  44
C[C@H](O)P[C@@H](C)S>>CC(P)S.CC=O  15  55
C=C(O)C(=O)C(C)O>>CC(O)=C=O.CC=O  37  63
CC(=O)OC[SiH3]>>C1O[SiH2]1.CC=O  29  67
COCOC(C)=O>>CC=O.COC=O  12  67
C=COC(=C)OCC=N>>C#COCC=N.CC=O  35  68
CC(=O)OCF>>CC=O.O=CF  19  70
CC(=O)OCc1ccc(Cl)cc1>>CC=O.O=Cc1ccc(Cl)cc1  27  74
CC(=O)OCc1ccncc1>>CC=O.O=Cc1ccncc1  29  75
N#CC1(Cl)OCCS1>>CC=O.N#CC(=S)Cl  20  78
CCC=C=C(C)C(C)O>>CC=C=CCC.CC=O  16  83
C[C@@H](O)[C@@H]1CCC[C@H]1Cl>>CC=O.ClC1CCCC1  15  93